Calculated reaction energies (gas phase, no zero-point energy; products apart; closed-shell steps only; ±2 kJ/mol)

reaction, reaction energy (kJ/mol)
C/C(Cl)=C(/C)NN>>C=C(Cl)C(C)=N.N,-54
C/C(Cl)=C(/C)NN>>C/C(=N\N)C(C)Cl,-56
C/C(Cl)=C(/C)NN>>C=C=C(C)NN.Cl,125
NC1NC/C1=C\S>>C=N.NC=C=CS,122
NC1NC/C1=C\S>>N/C=C(\C=S)CN,-94
NC1NC/C1=C\S>>SC[C@]12CN[C@H]1N2,62
OC(=S)N1CO1>>O=C1SN1CO,-114
OC(=S)N1CO1>>OC1=NCOS1,-178
OC(=S)N1CO1>>O=C/N=C(/O)S,-260
OC(=S)N1CO1>>O=C(S)N1CO1,-21